[1,4] shift of a group, calculated barrier and reaction energy (gas phase, no zero-point energy; closed-shell steps only)

barrier, reaction energy in kcal/mol
- CO/C(F)=C(\N)Br → C[NH2+]/C(Br)=C(\[O-])F: 41 ± 2, 1 ± 1
- SCCCBr → [CH2-]CC[SH+]Br: 65 ± 2, 64 ± 2
- CP(C)(=O)[C@H]1C[C@H](C=O)CO1 → C[P+]1(C)OC[C@@H](C=O)C[C@H]1[O-]: 77 ± 1, 40 ± 1
- CC#CO[C@]1(Cl)C[C@@H]1O → CC1=[C-][O+]=C(Cl)C(O)C1: 73 ± 2, 14 ± 2
- [N-]=[N+]=N[C@H]1C[C@H](Br)CO1 → BrC1C/C=N/N=N\OC1: 65 ± 1, 55 ± 1
- C/C(=N/N)ONC(C)C → C/C([O-])=N/[NH2+]NC(C)C: 19 ± 1, -19 ± 1
- [N-]=[N+]=NC1CCCO1 → C1=N/N=N\OCCC/1: 64 ± 1, 53 ± 1